Calculated barriers (gas phase, no zero-point energy; relative to separate molecules; closed-shell steps only)

Start: NOC1=CNCCC1

| product | barrier (kJ/mol) |
|---|---|
| [NH-]OC1C=[NH+]CCC1 | 276 ± 2 |
| NOC1=C[NH2+]C[CH-]C1 | 320 ± 2 |
| C=N/C=C(\CC)ON | 450 ± 2 |

---

Start: BrCCC1CO1.Cl

| product | barrier (kJ/mol) |
|---|---|
| OCC(Cl)CCBr | 130 ± 2 |
| COC(Cl)CCBr | 203 ± 2 |

---

Start: C=CCC(O)(F)C(C)(C)CC

| product | barrier (kJ/mol) |
|---|---|
| C=CC.CCC(C)(C)C(=O)F | 177 ± 3 |
| C=CCC(=O)C(C)(C)CC.F | 189 ± 3 |
| C=C/C=C(/O)C(C)(C)CC.F | 242 ± 3 |
| CCC(C)(C)[C@@]1(F)C[C@H](C)O1 | 280 ± 3 |
| CCC(C)(C)C1(F)CCCO1 | 320 ± 3 |
| CCC(C)(C)C(O)(F)C1CC1 | 335 ± 9 |
| C=CCC(=O)F.CCC(C)C | 387 ± 3 |